Calculated reactions (electronic energies, gas phase; relative to separate molecules; closed-shell steps only)

reactant: C=C[NH:2]C(C)F.CSCC#[C:1]C
product: C=C[NH+:2](C(C)F)/[C:1](C)=[C-]/CSC
bonds: formed C1–N2
barrier: 50.6 ± 0.8 kcal/mol

---

reactant: OC(O)=C=C/C([O:3][NH:2][CH3:1])=[N:4]\O
product: OC(O)=C=CC(=[O:3])[NH:4]O.[CH2:1]=[NH:2]
bonds: broken C1–H5, N2–O3; formed N4–H5
barrier: 30.2 ± 0.8 kcal/mol

---

reactant: C[C@@H]1CO[C@@]1(C)[C@@:1](Cl)([CH3:2])[F:3]
product: C[C@@H]1CO[C@@]1(C)[C:1](Cl)=[CH2:2].[FH:3]
bonds: broken C1–F3, C2–H4; formed F3–H4
barrier: 66.2 ± 0.7 kcal/mol

reactant: C[C@](F)(Cl)[C@@:4]1(C)[C@H:1](C)[CH2:2][O:3]1
product: CC(F)(Cl)/[C:4](C)=[CH:1]/C.[CH2:2]=[O:3]
bonds: broken C1–C2, O3–C4
barrier: 69.5 ± 2.1 kcal/mol

reactant: C[C@](F)(Cl)[C@@:4]1(C)[C@H:1](C)[CH2:2][O:3]1
product: CC(F)(Cl)[C:4](C)=[O:3].C[CH:1]=[CH2:2]
bonds: broken C1–C4, C2–O3
barrier: 71.8 ± 0.7 kcal/mol

reactant: C[C@@H:1]1CO[C@@:2]1(C)[C@:3](C)(Cl)[F:4]
product: C[CH:1](CO/[C:2](C)=[C:3](\C)Cl)[F:4]
bonds: broken C1–C2, C3–F4; formed C1–F4
barrier: 95.8 ± 0.7 kcal/mol

---

reactant: C=C1SC(=[CH2:4])[O:3][CH2:2][CH2:1]1
product: C=C(SC(=[O:3])[CH3:4])[CH:1]=[CH2:2]
bonds: broken C1–H5, C2–O3; formed C4–H5
barrier: 56.7 ± 0.6 kcal/mol

reactant: C=C1SC(=C)[O:3][CH2:2][CH2:1]1
product: C=C(SC(=C)[OH:3])[CH:1]=[CH2:2]
bonds: broken C1–H4, C2–O3; formed O3–H4
barrier: 70.5 ± 0.6 kcal/mol

reactant: C=C1C[CH2:1][O:2]C(=[CH2:3])S1
product: C=C1C[CH2:1][CH2:3]C(=[O:2])S1
bonds: broken C1–O2; formed C1–C3
barrier: 73.0 ± 2.1 kcal/mol

reactant: C1C[C:2](=[CH2:1])[S:4]C(=[CH2:3])O1
product: C(C[C:2]#[CH:1])OC([CH3:3])=[S:4]
bonds: broken C1–H5, C2–S4; formed C3–H5
barrier: 75.7 ± 0.6 kcal/mol

reactant: C=C1CC[O:1][C:2](=[CH2:3])S1
product: C=C(CC[OH:1])S[C:2]#[CH:3]
bonds: broken O1–C2, C3–H4; formed O1–H4
barrier: 79.1 ± 0.6 kcal/mol

reactant: C1(=[CH2:1])[CH2:2][CH2:3][O:4][C:5](=[CH2:6])[S:7]1
product: C([CH2:1][CH2:6][CH:5]=[O:4])([CH:2]=[CH2:3])=[S:7]
bonds: broken C2–H8, C3–O4, C5–S7; formed C1–C6, C5–H8
barrier: 142.7 ± 0.6 kcal/mol

---

reactant: C=C(CF)[C:1]1(C)[CH2:2][O:3]1
product: C=C(CF)[CH:1](C)[CH:2]=[O:3]
bonds: broken C1–O3, C2–H4; formed C1–H4
barrier: 52.0 ± 2.1 kcal/mol

reactant: C=C(CF)[C:1]1([CH3:2])C[O:3]1
product: C=C(CF)[C:1](C[OH:3])=[CH2:2]
bonds: broken C1–O3, C2–H4; formed O3–H4
barrier: 58.2 ± 0.6 kcal/mol

---

reactant: CSC(F)[C:3]#[CH:2].C[SiH2:1]SBO
product: CS[C@H](F)/[CH:3]=[CH:2]/[Si@H:1](C)SBO
bonds: broken Si1–H4; formed Si1–C2, H4–C3
barrier: 46.8 ± 0.8 kcal/mol

reactant: CSC(F)[C:3]#[CH:2].C[SiH2:1]SBO
product: CS[C@@H](F)[C:3]([Si@@H:1](C)SBO)=[CH2:2]
bonds: broken Si1–H4; formed Si1–C3, H4–C2
barrier: 52.9 ± 0.8 kcal/mol

reactant: CSC(F)[C:3]#[CH:2].C[SiH2]SB[OH:1]
product: C[SiH2]SB[O:1][C:3](C(F)SC)=[CH2:2]
bonds: broken O1–H4; formed O1–C3, H4–C2
barrier: 54.7 ± 0.8 kcal/mol

reactant: CSC(F)[C:3]#[CH:2].C[SiH2]SB[OH:1]
product: C[SiH2]SB[O:1]/[CH:2]=[CH:3]/C(F)SC
bonds: broken O1–H4; formed O1–C2, H4–C3
barrier: 58.4 ± 0.8 kcal/mol

reactant: CSC(F)[C:4]#[CH:3].OBS[SiH2:2][CH3:1]
product: CSC(F)/[C:4]([CH3:1])=[CH:3]/[SiH2:2]SBO
bonds: broken C1–Si2; formed C1–C4, Si2–C3
barrier: 71.0 ± 0.8 kcal/mol